Isomers, calculated energies in eV (gas phase, electronic energies; best shapes found; ±0.03 eV)

C[C@]1(F)CC[C@@H](O)C1 < CCC(C)(F)CC=O < CCC(C)(F)/C=C\O < CCC(C)(F)/C=C/O
0.00, 0.20, 0.44, 0.56

CCC1=NC(CC)CC1 < CCC1CCC(C)=CN1 < C/C=C1\CCC(CC)N1 < CC/C=C/CC(=N)CC < C=CC(=C)NC(C)CC < CC[C@H]1N[C@]2(CC)C[C@H]12
0.00, 0.18, 0.33, 0.75, 1.05, 1.70